Computed barriers and reaction energies (gas phase, electronic energies; reactants and products apart)

C1=C2[CH2:3]N=[C:4]2C1.CS[C:1](CCl)=[O:2]>>CS[C@@:1](CCl)([OH:2])[C@:4]12CC=C1[CH:3]=N2
broken C3–H5; formed C1–C4, O2–H5
reaction energy -20.7 ± 0.8 kcal/mol; Ea = 38.3 ± 0.8 kcal/mol

* * *

F/C=C/[CH:1]1N[CH2:2]1>>F/C=C/[CH-:1][NH+]=[CH2:2]
broken C1–C2
reaction energy 14.6 ± 0.4 kcal/mol; Ea = 39.0 ± 0.4 kcal/mol

F/C=C/[CH:1]1[CH2:2][NH:3]1>>F/C=C/[CH:1]=[N:3]/[CH3:2]
broken C1–C2, N3–H4; formed C2–H4
reaction energy -14.8 ± 0.4 kcal/mol; Ea = 70.3 ± 0.4 kcal/mol

* * *

C[CH:1](c1occ[cH:4]1)[N:2]=[N+]=[N-:3]>>C/[CH:1]=C1/OC=C[CH:4]1[N:3]=[N+]=[N-:2]
broken C1–N2; formed N3–C4
reaction energy 15.9 ± 0.7 kcal/mol; Ea = 31.7 ± 0.7 kcal/mol

C[CH:1]([N:2]=[N+:3]=[N-])[c:4]1ccco1>>C/[CH:1]=[N:2]/[c:4]1ccco1.N#[N:3]
broken C1–C4, N2–N3; formed N2–C4
reaction energy -51.0 ± 0.7 kcal/mol; Ea = 40.0 ± 2.1 kcal/mol

C[CH:1](c1ccco1)[N:2]=[N+:3]=[N-]>>C[C:1](c1ccco1)=[NH:2].N#[N:3]
broken C1–H4, N2–N3; formed N2–H4
reaction energy -57.5 ± 0.7 kcal/mol; Ea = 40.7 ± 2.1 kcal/mol

c1coc([CH:2]([CH3:1])[N:3]=[N+]=[N-:4])c1>>[N+](=[N-:3])=[NH:4].c1coc([CH:2]=[CH2:1])c1
broken C1–H5, C2–N3; formed N4–H5
reaction energy 16.7 ± 0.7 kcal/mol; Ea = 40.8 ± 0.7 kcal/mol

[N-]=[N+:4]=[N:3][CH:2](c1ccco1)[CH3:1]>>N#[N:4].c1coc(/[CH:2]=[N:3]/[CH3:1])c1
broken C1–C2, N3–N4; formed C1–N3
reaction energy -47.5 ± 0.7 kcal/mol; Ea = 40.8 ± 2.1 kcal/mol

C[CH:1](N=[N+]=[N-:2])c1ccco1>>C/[C:1](=N/N=[NH:2])c1ccco1
broken C1–H3; formed N2–H3
reaction energy 6.9 ± 0.7 kcal/mol; Ea = 61.0 ± 0.7 kcal/mol

* * *

C1OS[C:2]12[O:3][O:4]2.CSN[C:1]#CN>>C1OS[C:2]1=[O:4].CSN[C:1](=C=[NH2+])[O-:3]
broken C2–O3, O3–O4; formed C1–O3
reaction energy -95.4 ± 0.8 kcal/mol; Ea = -2.2 ± 0.9 kcal/mol

C1C2(OO2)[S:4][O:3]1.CSN[C:1]#C[NH2:2]>>CSN[C:1](=C=[NH:2])[S:4]C1(C[OH:3])OO1
broken N2–H5, O3–S4; formed C1–S4, H5–O3
reaction energy -53.8 ± 0.8 kcal/mol; Ea = 15.2 ± 0.9 kcal/mol